Computed barriers and reaction energies (gas phase, no zero-point energy; reactants and products apart; closed-shell steps only)

reactant: CCC(C)(C)C(=[CH2:1])[PH:2]C
product: CCC(C)(C)/C([CH3:1])=[P:2]\C
bonds: broken P2–H3; formed C1–H3
barrier: 57.0 ± 0.6 kcal/mol
reaction energy: 2.3 ± 0.6 kcal/mol

reactant: CCC(C)(C)[C:2](=[CH2:1])[PH:3][CH3:4]
product: CCC(C)(C)[C:2]1([CH3:4])[CH2:1][PH:3]1
bonds: broken P3–C4; formed C1–P3, C2–C4
barrier: 77.4 ± 2.1 kcal/mol
reaction energy: -0.3 ± 0.6 kcal/mol


reactant: NOC(C[CH:3]=[NH:4])C([CH3:1])=[NH:2]
product: NO[C@H]1C[C@@H:3]([NH2:4])[NH:2]C1=[CH2:1]
bonds: broken C1–H5; formed N2–C3, N4–H5
barrier: 42.8 ± 0.6 kcal/mol
reaction energy: -7.2 ± 0.6 kcal/mol

reactant: CC(=N)[CH:1](CC=N)[O:2][NH2:3]
product: CC(=N)[C:1](CC=N)=[O:2].[NH3:3]
bonds: broken C1–H4, O2–N3; formed N3–H4
barrier: 63.1 ± 0.6 kcal/mol
reaction energy: -35.9 ± 0.6 kcal/mol

reactant: N=CCC(ON)C([CH3:1])=[NH:2]
product: N=CCC(ON)C(=[CH2:1])[NH2:2]
bonds: broken C1–H3; formed N2–H3
barrier: 69.4 ± 0.6 kcal/mol
reaction energy: 4.7 ± 0.6 kcal/mol

reactant: C[C:1](=[NH:2])[CH:3](CC=N)ON
product: C[C:1]#[N:2].N=CC[CH2:3]ON
bonds: broken C1–C3, N2–H4; formed C3–H4
barrier: 100.3 ± 0.6 kcal/mol
reaction energy: 7.0 ± 0.6 kcal/mol

reactant: CC(=N)C(ON)[CH2:1][CH:2]=[NH:3]
product: CC(=N)C(ON)[CH3:1].[CH:2]#[N:3]
bonds: broken C1–C2, N3–H4; formed C1–H4
barrier: 107.3 ± 2.1 kcal/mol
reaction energy: 7.0 ± 0.6 kcal/mol


reactant: CS/C(=C(\C)N)[NH:1]C[N:2]=O
product: CS/C(C(C)=[NH2+])=[N:1]\C[NH:2][O-]
bonds: broken N1–H3; formed N2–H3
barrier: 35.6 ± 0.7 kcal/mol
reaction energy: 14.4 ± 2.1 kcal/mol

reactant: CS/C([NH:1]C[N:2]=[O:3])=[C:4](\C)N
product: CSC1=[N:1]C[NH:2][O:3][C:4]1(C)N
bonds: broken N1–H5; formed N2–H5, O3–C4
barrier: 42.2 ± 0.7 kcal/mol
reaction energy: -25.5 ± 0.7 kcal/mol


reactant: CS/[C:1](C)=[N:2]/N.N=CCC([CH3:3])=[NH:4]
product: CS[C:1](C)([NH:2]N)[NH:4]C(CC=N)=[CH2:3]
bonds: broken C3–H5; formed C1–N4, N2–H5
barrier: 40.3 ± 0.8 kcal/mol
reaction energy: -2.1 ± 0.8 kcal/mol


reactant: C([NH2:1])(=[S:2])[CH:3]=[O:4]
product: C1(=[NH:1])[S:2][CH:3]1[OH:4]
bonds: broken N1–H5; formed S2–C3, O4–H5
barrier: 38.3 ± 0.4 kcal/mol
reaction energy: 27.6 ± 0.3 kcal/mol

reactant: O=CC([NH2:1])=[S:2]
product: O=CC(=[NH:1])[SH:2]
bonds: broken N1–H3; formed S2–H3
barrier: 45.2 ± 0.3 kcal/mol
reaction energy: 11.7 ± 0.4 kcal/mol

reactant: C(C([NH2:1])=[S:2])=[O:3]
product: C(=C1/[NH:1][S:2]1)/[OH:3]
bonds: broken N1–H4; formed N1–S2, O3–H4
barrier: 70.3 ± 2.0 kcal/mol
reaction energy: 53.4 ± 0.3 kcal/mol


reactant: O=[C:1](CCF)[O:2][CH2:3][Cl:4]
product: O=[C:1](CCF)[Cl:4].[O:2]=[CH2:3]
bonds: broken C1–O2, C3–Cl4; formed C1–Cl4
barrier: 48.8 ± 0.6 kcal/mol
reaction energy: 24.3 ± 0.6 kcal/mol

reactant: O=C(OCCl)[CH2:1][CH2:2][F:3]
product: O=C(OCCl)[CH:1]=[CH2:2].[FH:3]
bonds: broken C1–H4, C2–F3; formed F3–H4
barrier: 61.1 ± 0.6 kcal/mol
reaction energy: 12.5 ± 0.6 kcal/mol

reactant: O=[C:1](OCCl)[CH2:2][CH2:3][F:4]
product: O=[C:1](OCCl)[F:4].[CH2:2]=[CH2:3]
bonds: broken C1–C2, C3–F4; formed C1–F4
barrier: 71.9 ± 0.6 kcal/mol
reaction energy: 21.0 ± 0.6 kcal/mol

reactant: FC[CH2:2]C(OCCl)=[O:1]
product: FC/[CH:2]=C(\OCCl)[OH:1]
bonds: broken C2–H3; formed O1–H3
barrier: 74.4 ± 0.6 kcal/mol
reaction energy: 25.3 ± 0.6 kcal/mol

reactant: FC[CH2:2]C(OCCl)=[O:1]
product: FC/[CH:2]=C(/OCCl)[OH:1]
bonds: broken C2–H3; formed O1–H3
barrier: 74.4 ± 0.6 kcal/mol
reaction energy: 24.3 ± 0.6 kcal/mol

reactant: FCC[C:2](=[O:1])[O:3][CH2:4]Cl
product: Cl[CH:4]=[O:3].FCC[C:2][OH:1]
bonds: broken C2–O3, C4–H5; formed O1–H5
barrier: 98.4 ± 0.6 kcal/mol
reaction energy: 78.2 ± 0.6 kcal/mol